Calculated relative energies of isomers, kJ/mol (electronic energies, gas phase; best shapes found; ±3 kJ/mol)

| isomer | energy |
|---|---|
| COCCC(=N)C1CC1 | 0 |
| COC/C=N/CC1CC1 | 43 |
| COCC(N)C=C1CC1 | 76 |
| COC[C@@H]1N[C@H]1C1CC1 | 80 |
| CC/C=C1/NC1COC | 87 |
| COCC1[NH2+][C-]1C1CC1 | 290 |

---

| isomer | energy |
|---|---|
| OCC/C=N/CCc1ccccc1 | 0 |
| OCC[C@@H]1N[C@@H]1Cc1ccccc1 | 55 |
| OCC[CH-]/[NH+]=C/Cc1ccccc1 | 153 |

---

| isomer | energy |
|---|---|
| CCC1=NCC(C)C1=O | 0 |
| CCc1[nH]cc(C)c1O | 3 |
| CCC1=NCC(C)=C1O | 28 |
| CCC1=C(O)C(C)C=N1 | 55 |
| C/C=C1/NCC(C)=C1O | 70 |
| CC/C=N/CC(C)=C=O | 122 |

---

| isomer | energy |
|---|---|
| CN1C=CCC1(C)N | 0 |
| C/N=C/CCC(C)=N | 16 |
| C/C=C\N(C)C(C)=N | 24 |
| CN/C=C\CC(C)=N | 31 |